Partners for N#CO: lowest computed barriers found (electronic energies, gas phase; reactants and products apart; machine-learned potential, ±0.5 kcal/mol)

| partner | products | barrier (kcal/mol) | reaction energy (kcal/mol) |
|---|---|---|---|
| trimethylphosphine | C[PH](C)(C)N=C=O | -6 | -16 |
| 2-methoxybutadiene | C=CC(C)(N=C=O)OC | 7 | -40 |
| methylborane | CBN=C=O.[H][H] | 9 | -49 |
| vinyl alcohol | CC(O)N=C=O | 9 | -45 |
| pyrrole | O=C=NC1CC=CN1 | 10 | -20 |
| cyclopentadiene | O=C=NC1C=CCC1 | 11 | -38 |
| formonitrile oxide | Oc1ncno1 | 12 | -66 |
| isoprene | C=CC(C)(C)N=C=O | 14 | -40 |
| methyl azide | CN=[N+]=[N-].N=C=O | 15 | -25 |
| ozone | OC1=NOOO1 | 16 | -26 |
| boron trifluoride | F.O=C=NB(F)F | 17 | -14 |
| phenol | O=C=NC1(O)C=CC=CC1 | 22 | -9 |
| hydrogen fluoride | F.N=C=O | 24 | -25 |
| hydroxyborane | N#COBO.[H][H] | 25 | -27 |
| imidazole | OC1=N[C@H]2C=N[C@@H]1N2 | 33 | 6 |
| hydrazine | N=C(O)NN | 34 | -35 |